Loss of ketene: 6 computed examples (gas phase, electronic energies; products apart; closed-shell steps only)

barrier, reaction energy in kcal/mol
- CC(=O)[C@H]1CC[C@H]1C(C)C → C=C=O.CC(C)C1CCC1: 91.3 ± 0.4, 28.7 ± 0.4
- C=C(Cl)ONCC → C=C=O.CC(N)Cl: 57.7 ± 0.5, -33.9 ± 0.5
- CC(=O)OC1CCC1 → C=C=O.OC1CCC1: 76.4 ± 0.3, 40.6 ± 0.3
- CC(=O)C1CCC1 → C1CCC1.C=C=O: 89.5 ± 0.3, 30.3 ± 0.3
- CO[C@H]1CC[C@@H]1C(C)=O → C=C=O.COC1CCC1: 89.9 ± 0.4, 30.7 ± 0.4
- C=C(O)[C@H]1C(=N)[C@H](C)C1=O → C=C=O.CC1C(=N)CC1=O: 91.7 ± 0.7, 18.5 ± 0.7